Easiest reactions found, calculated (electronic energies, gas phase; products apart; machine-learned potential, ±3 kJ/mol)

**C1=C[C@@H]2C=N[C@@H]2CN=1**

| product | barrier (kJ/mol) | reaction energy (kJ/mol) |
|---|---|---|
| C=C/N=C\C=C/C#N | 81 | -181 |
| C1=C/C=C/N=C\CN=1 | 146 | +63 |

**CC(=N)NCC(O)CCl**

| product | barrier (kJ/mol) | reaction energy (kJ/mol) |
|---|---|---|
| C[C@@]1(N)NC[C@H](CCl)O1 | 146 | +13 |
| C/C(N)=N\CC(O)CCl | 220 | +11 |
| C[C@@]1(N)NC[C@@H](O)[C@H]1Cl | 259 | +16 |
| C=C(O)CCl.CC(=N)N | 260 | +87 |
| C=C(O)CNC(C)=N.Cl | 271 | +80 |
| CC(=N)NC/C=C/Cl.O | 292 | +85 |
| CC(=N)NCC=O.CCl | 423 | +80 |
| CNC(C)=N.O=CCCl | 428 | +100 |

**C[SiH2][C@@](C)(N)O[C@@H](O)Br**

| product | barrier (kJ/mol) | reaction energy (kJ/mol) |
|---|---|---|
| C[SiH2]C(C)(N)O.O=CBr | 181 | +37 |